Lowest calculated barriers found (gas phase, electronic energies; reactants and products apart)

NS(=O)(=O)COC(F)(F)F
- N=S(=O)(O)COC(F)(F)F: Ea = 204 ± 3 kJ/mol, reaction energy 108 ± 3 kJ/mol
- NS(=O)(O)=COC(F)(F)F: Ea = 275 ± 3 kJ/mol, reaction energy 207 ± 3 kJ/mol
- F.O=S1(=O)COC(F)(F)N1: Ea = 289 ± 3 kJ/mol, reaction energy 55 ± 3 kJ/mol
- NS(=O)(=O)CF.O=C(F)F: Ea = 314 ± 3 kJ/mol, reaction energy 45 ± 3 kJ/mol
- NS1(=O)(OC(F)(F)F)CO1: Ea = 318 ± 3 kJ/mol, reaction energy 231 ± 3 kJ/mol
- COC(F)(F)F.N=S(=O)=O: Ea = 370 ± 3 kJ/mol, reaction energy 130 ± 3 kJ/mol
- C=O.NS(=O)OC(F)(F)F: Ea = 408 ± 3 kJ/mol, reaction energy 112 ± 3 kJ/mol

* * *

C=C(N)C(=N)N.CC(=S)C1=CC1
- C/C([S-])=C1/CC1CC(=[NH2+])C(=N)N: Ea = 47 ± 4 kJ/mol, reaction energy -5 ± 9 kJ/mol
- C=C(N)C(=N)NSC(C)C1=CC1: Ea = 167 ± 4 kJ/mol, reaction energy -23 ± 4 kJ/mol